Easiest reactions found, calculated (electronic energies, gas phase; products apart; ±2 kJ/mol)

C=N/C(=N\NC)ON

| product | reaction energy (kJ/mol) | barrier (kJ/mol) |
|---|---|---|
| C/N=N/C(=N\C)ON | +5 | 140 |
| CC/N=C(\N=N)ON | 0 | 272 |

---

C=C=C(O)CCS

| product | reaction energy (kJ/mol) | barrier (kJ/mol) |
|---|---|---|
| C=CC1(O)CCS1 | -65 | 103 |
| OC1=CCSCC1 | -142 | 249 |
| C#CC(=O)CCS.[H][H] | +111 | 305 |
| C=C=C=CCS.O | +91 | 352 |